Computed activation energies (gas phase, no zero-point energy; relative to separate molecules; closed-shell steps only)

product, barrier (kJ/mol)

Reactions of CC(N)C=S
CC1(N)CS1	146 ± 1
C[C@@H]1N[C@H]1S	186 ± 2
C[C@@H]1S[C@H]1N	188 ± 2
C[C@@H]1N[C@@H]1S	188 ± 2
C/C(N)=C\S	249 ± 2  ([1,3] hydrogen shift)
N[C@@H]1C[C@@H]1S	281 ± 9
C=CC=S.N	298 ± 1  (loss of ammonia)

* * *

Reactions of COC([SiH3])Cl.N=C=C1C=NC1
COC([SiH3])Cl.N#CC1C=NC1	161 ± 3  (hydrogen shift, carried by another molecule)
COC(Cl)[SiH2]N1C=C(C=N)C1	186 ± 3  (addition)
COC(Cl)[SiH2]C(=N)C1=CNC1	217 ± 3  (addition)
N=C(COC([SiH3])Cl)C1=CNC1	285 ± 9  (addition)

* * *

Reactions of C/C(OC(=O)C[Si](C)(C)C)=[O+]\[B-](F)(F)F
C=C=O.CC(=O)O[Si](C)(C)C.FB(F)F	176 ± 4

* * *

Reactions of CC[SiH2]/C=C\N
CC/[SiH]=C/C=N.[H][H]	245 ± 2  (loss of hydrogen)
CC.N=CC=[SiH2]	251 ± 2  (loss of ethane)
CC[SiH2]CC=N	252 ± 2  ([1,3] hydrogen shift)
C#C.CC[SiH2]N	268 ± 2  (loss of acetylene)
NC1CC[SiH2]C1	401 ± 2

* * *

Reactions of FC1=CCC(Br)=C=C1Br
C=C/C(F)=C(/Br)C#CBr	134 ± 3  (ring opening)
FC1=C(Br)C#CCC1Br	183 ± 3  ([1,5] shift of a group)
FC1=C(Br)C2=C(Br)CC12	204 ± 3  (ring closure (ring of 4))

* * *

Reactions of CC1=C2C[SiH]12.N#C[C@@H]1C[C@H]1O
C[C@]1(C(=N)[C@@H]2C[C@H]2O)C2=C[Si@H]21	158 ± 3  (addition)
C[C@@]1(C(=N)[C@@H]2C[C@H]2O)C2=C[Si@@H]21	160 ± 3  (addition)
C[C@@]1(/N=C/[C@@H]2C[C@H]2O)C2=C[Si@@H]21	181 ± 3  (addition)
C[C@@H]1[Si@H]2C[C@@]12N=C=C1C[C@H]1O	232 ± 3  (addition)